Calculated reaction energies (gas phase, electronic energies; reactants and products apart; closed-shell steps only; from a machine-learned potential)

{"reactant": "FC1(C2CCO2)CC1", "reactions_kcal_mol": [{"product": "C=C.O=CC1(F)CC1", "reaction_energy": 6.6, "error": 0.6, "type": "retro-[2+2] cycloaddition"}, {"product": "C=CC1(F)CC1.C=O", "reaction_energy": 11.7, "error": 0.6, "type": "retro-[2+2] cycloaddition"}, {"product": "CC/C(F)=C1\\CCO1", "reaction_energy": -7.6, "error": 0.6}, {"product": "C1CC(=C2CC2)O1.F", "reaction_energy": 20.5, "error": 0.6, "type": "loss of hydrogen fluoride"}, {"product": "OC/C=C/C1(F)CC1", "reaction_energy": -8.1, "error": 0.6}, {"product": "FC1(C2[CH-]C[OH+]2)CC1", "reaction_energy": 91.4, "error": 0.6, "type": "hydrogen shift"}]}

* * *

{"reactant": "O=C1CCCN=N1", "reactions_kcal_mol": [{"product": "N#N.O=C1CCC1", "reaction_energy": -38.4, "error": 0.5, "type": "loss of nitrogen"}, {"product": "C=C.C=NN=C=O", "reaction_energy": 24.9, "error": 0.5, "type": "retro-[4+2] cycloaddition"}, {"product": "[O-]C1=N[NH+]=CCC1", "reaction_energy": -1.9, "error": 0.5, "type": "[1,2] hydrogen shift"}, {"product": "[O-]C1=N[NH+]2CC2C1", "reaction_energy": 23.8, "error": 0.5}, {"product": "OC1=CCCN=N1", "reaction_energy": 5.4, "error": 0.5, "type": "[1,3] hydrogen shift"}, {"product": "OC1=NN=CCC1", "reaction_energy": -10.0, "error": 0.5, "type": "[1,5] hydrogen shift"}, {"product": "C=C/N=N\\C(=C)O", "reaction_energy": 30.4, "error": 0.5}]}

* * *

{"reactant": "C/N=C(\\Cl)[Si](O)(F)CF", "reactions_kcal_mol": [{"product": "O[Si](F)(Cl)CF.[C-]#[N+]C", "reaction_energy": -5.8, "error": 0.6}]}

* * *

{"reactant": "C=C(SSC)C(C)S", "reactions_kcal_mol": [{"product": "C=S.CC(=S)C(C)S", "reaction_energy": 27.3, "error": 0.6}, {"product": "CSS[C@]1(C)S[C@@H]1C", "reaction_energy": -6.3, "error": 0.6}, {"product": "CC1SCC1=S.CS", "reaction_energy": 21.5, "error": 0.6, "type": "loss of methanethiol"}]}

* * *

{"reactant": "C=C/C=C/[SiH3].FCC1C=CC1", "reactions_kcal_mol": [{"product": "FC[C@H]1C[C@H]2[C@@H]1CC=C[C@@H]2[SiH3]", "reaction_energy": -45.9, "error": 0.8, "type": "[4+2] cycloaddition"}, {"product": "FC[C@H]1C[C@H]2CC=C[C@H]([SiH3])[C@@H]12", "reaction_energy": -45.7, "error": 0.8, "type": "[4+2] cycloaddition"}, {"product": "FC[C@H]1C[C@@H]2[C@H]1CC=C[C@H]2[SiH3]", "reaction_energy": -44.4, "error": 0.8, "type": "[4+2] cycloaddition"}, {"product": "C[C@H](/C=C/[SiH3])[C@@H]1C=C[C@H]1CF", "reaction_energy": -22.7, "error": 0.8, "type": "addition"}, {"product": "C=C[C@H](C[SiH3])[C@H]1C=C(CF)C1", "reaction_energy": -19.4, "error": 0.8, "type": "addition"}, {"product": "C=C[C@H](C=[SiH2])[C@@H]1CC[C@H]1CF", "reaction_energy": -5.2, "error": 0.8, "type": "addition"}, {"product": "FC[C@H]1CC[C@@H]1CC=C=C[SiH3]", "reaction_energy": -18.0, "error": 0.8, "type": "addition"}, {"product": "C/C=C\\[C@H]([SiH3])[C@@H]1C=C[C@H]1CF", "reaction_energy": -21.0, "error": 0.8, "type": "addition"}]}

* * *

{"reactant": "COC(=S)CP.FC1(F)CO1", "reactions_kcal_mol": [{"product": "COCC(F)(F)OC(=S)CP", "reaction_energy": -22.0, "error": 0.8}, {"product": "COC(=S)CPOC(C)(F)F", "reaction_energy": -56.8, "error": 0.8}, {"product": "COC(=S)CPC.O=C(F)F", "reaction_energy": -37.5, "error": 0.8}, {"product": "CO[C@](S)(CP)[C@@H]1OC1(F)F", "reaction_energy": -4.6, "error": 0.8, "type": "addition"}]}

* * *

{"reactant": "C=C1CNPS1.COCCS", "reactions_kcal_mol": [{"product": "COCCSC1(C)CNPS1", "reaction_energy": -20.6, "error": 0.8, "type": "addition"}, {"product": "COCCSCC1CNPS1", "reaction_energy": -18.1, "error": 0.8, "type": "addition"}]}

* * *

{"reactant": "C=C=C1CCOC1=O", "reactions_kcal_mol": [{"product": "C#CC1=C(O)OCC1", "reaction_energy": 19.6, "error": 0.3, "type": "[1,5] hydrogen shift"}, {"product": "c1cc2c(o1)OCC2", "reaction_energy": 2.9, "error": 0.3}, {"product": "C=CC(=C=O)CC=O", "reaction_energy": 7.6, "error": 0.3}, {"product": "C=C=C(C=O)CC=O", "reaction_energy": 16.9, "error": 0.3}, {"product": "C=C=C(C=C)C(=O)O", "reaction_energy": 4.7, "error": 0.3}]}

* * *

{"reactant": "C=N[C@]1(C)[C@H](F)[C@]1(C)Br", "reactions_kcal_mol": [{"product": "CC(=C/F)/C(C)=N\\CBr", "reaction_energy": -18.4, "error": 0.6}]}

* * *

{"reactant": "CC/C(=C/C(=O)[SiH3])CO", "reactions_kcal_mol": [{"product": "CCC(/C=C(\\O)[SiH3])=C\\O", "reaction_energy": 1.4, "error": 0.6, "type": "[1,5] hydrogen shift"}, {"product": "CCC1(/C=C(\\O)[SiH3])CO1", "reaction_energy": 11.5, "error": 0.6}, {"product": "CCC(=C/O)/C=C(\\O)[SiH3]", "reaction_energy": -2.1, "error": 0.6, "type": "[1,5] hydrogen shift"}, {"product": "CCC(C=O)/C=C(\\O)[SiH3]", "reaction_energy": -6.0, "error": 0.6}, {"product": "CCC1=CC(O)([SiH3])OC1", "reaction_energy": -4.8, "error": 0.7}, {"product": "OCC1(/C=C(\\O)[SiH3])CC1", "reaction_energy": 13.1, "error": 0.6}, {"product": "C/C=C(\\C=C(/O)[SiH3])CO", "reaction_energy": 1.2, "error": 0.6, "type": "[1,5] hydrogen shift"}, {"product": "CC/C(=C/C(O)=[SiH2])CO", "reaction_energy": 23.1, "error": 0.7, "type": "[1,3] hydrogen shift"}]}

* * *

{"reactant": "CNC(O)C(N)=C(C)C", "reactions_kcal_mol": [{"product": "CC(C)=C(N)C=O.CN", "reaction_energy": 7.8, "error": 0.6, "type": "loss of methylamine"}, {"product": "CC(C)=[C-][NH3+].CNC=O", "reaction_energy": 62.4, "error": 0.6}, {"product": "C=C(C)/C(N)=C/O.CN", "reaction_energy": 16.2, "error": 0.6, "type": "loss of methylamine"}]}

* * *

{"reactant": "CN1SC(=O)N=CC1(C)C", "reactions_kcal_mol": [{"product": "CC(C)=CN=C=O.CN=S", "reaction_energy": 32.2, "error": 2.1, "type": "retro-[4+2] cycloaddition"}, {"product": "C=NC(C)(C)/C=N\\C(O)=S", "reaction_energy": 7.5, "error": 0.7}, {"product": "CN1S[C@]2(O)C[C@@]1(C)C=N2", "reaction_energy": 7.2, "error": 0.7}]}